Lowest calculated barriers found (gas phase, no zero-point energy; relative to separate molecules; products apart, ions in contact)

Reactions of O=C1[C@H]2C[C@@H]1C2(Cl)Cl
→ C=CC(Cl)(Cl)C=C=O: barrier 132 ± 2 kJ/mol, ΔE = -72 ± 2 kJ/mol
→ O=C=CCC=C(Cl)Cl: barrier 134 ± 2 kJ/mol, ΔE = -77 ± 2 kJ/mol

Reactions of C=C(C)CPC.F/C=C1/OC1Br
→ C=C(CPC)C[C@@H](F)[C@H]1O[C@H]1Br: barrier 137 ± 4 kJ/mol, ΔE = -167 ± 4 kJ/mol  (addition)

Reactions of CC(=O)NCCO.O=[O+][O-]
→ O=C(COOO)NCCO: barrier 131 ± 9 kJ/mol, ΔE = -169 ± 3 kJ/mol  (addition)

Reactions of CC(=O)[SiH](CF)CCS
→ C[C@@]1(O)SCC[Si@@H]1CF: barrier 150 ± 3 kJ/mol, ΔE = -31 ± 3 kJ/mol
→ CC(=O)C[SiH](F)CCS: barrier 213 ± 3 kJ/mol, ΔE = -259 ± 3 kJ/mol
→ CC=O.FC[SiH]1CCS1: barrier 251 ± 3 kJ/mol, ΔE = +5 ± 3 kJ/mol  (loss of acetaldehyde)
→ C.O=C1SCC[SiH]1CF: barrier 268 ± 3 kJ/mol, ΔE = -10 ± 3 kJ/mol  (loss of methane)
→ C=C(O)[SiH](CF)CCS: barrier 286 ± 3 kJ/mol, ΔE = +31 ± 3 kJ/mol  ([1,3] hydrogen shift)
→ C=C[SiH](CF)C(C)=O.S: barrier 302 ± 3 kJ/mol, ΔE = +96 ± 3 kJ/mol  (loss of hydrogen sulfide)
→ C=[Si](CCS)C(C)=O.F: barrier 314 ± 3 kJ/mol, ΔE = +93 ± 3 kJ/mol  (loss of hydrogen fluoride)

Reactions of C#[N+][O-].NC(=O)CCc1ccccc1
→ NC(=O)CCC1=C[C@@H]2C=NO[C@@H]2C=C1: barrier 83 ± 4 kJ/mol, ΔE = -57 ± 4 kJ/mol  ([3+2] cycloaddition)
→ NC1(CCc2ccccc2)OC=NO1: barrier 107 ± 4 kJ/mol, ΔE = -97 ± 4 kJ/mol  ([3+2] cycloaddition)

Reactions of C=C(F)C(=N)C1=CC1C
→ C=CC=C=C(N)C(=C)F: barrier 178 ± 3 kJ/mol, ΔE = -64 ± 3 kJ/mol
→ C=C(F)/C(N)=C1C=C\1C: barrier 251 ± 3 kJ/mol, ΔE = +20 ± 3 kJ/mol  ([1,5] hydrogen shift)
→ C[C@@H]1C=C1C1=N[C@]1(C)F: barrier 310 ± 9 kJ/mol, ΔE = +69 ± 3 kJ/mol
→ CC1=C[C@@]12C[C@@H](F)C2=N: barrier 341 ± 3 kJ/mol, ΔE = +12 ± 3 kJ/mol

Reactions of C=NC(Cl)(Br)C=O
→ ClC1OCN=C1Br: barrier 110 ± 2 kJ/mol, ΔE = -58 ± 2 kJ/mol
→ O=C/C(Br)=N\CCl: barrier 156 ± 2 kJ/mol, ΔE = -8 ± 2 kJ/mol  ([1,3] shift of a group)
→ O=C/C(Cl)=N/CBr: barrier 166 ± 9 kJ/mol, ΔE = -37 ± 2 kJ/mol  ([1,3] shift of a group)
→ C/N=C(\Cl)Br.[C-]#[O+]: barrier 175 ± 2 kJ/mol, ΔE = -32 ± 2 kJ/mol  (loss of carbon monoxide)
→ C=NC(Br)=C=O.Cl: barrier 214 ± 2 kJ/mol, ΔE = +63 ± 2 kJ/mol  (loss of hydrogen chloride)

Reactions of C1=CCC=C1.C=CCC(N)=O
→ NC(=O)CCCC1C=CC=C1: barrier 141 ± 3 kJ/mol, ΔE = -100 ± 3 kJ/mol  (addition)
→ CC(CC(N)=O)C1C=CC=C1: barrier 141 ± 3 kJ/mol, ΔE = -107 ± 3 kJ/mol  (addition)
→ C=CCC(N)(O)C1C=CC=C1: barrier 146 ± 3 kJ/mol, ΔE = +7 ± 3 kJ/mol  (addition)
→ NC(=O)CCCC1C=C=CC1: barrier 379 ± 3 kJ/mol, ΔE = +173 ± 9 kJ/mol  (addition)

Reactions of C=CC(=C)C.CC(=O)NC(F)F
→ C=CC(C)(C)OC(=C)NC(F)F: barrier 187 ± 4 kJ/mol, ΔE = +58 ± 4 kJ/mol  (addition)
→ C=C(NC(F)F)OC(C)C(=C)C: barrier 189 ± 4 kJ/mol, ΔE = +41 ± 4 kJ/mol  (addition)
→ CC(=O)C/C(C)=C\CNC(F)F: barrier 220 ± 4 kJ/mol, ΔE = -29 ± 4 kJ/mol
→ CC(C)=CCCC(=O)NC(F)F: barrier 225 ± 9 kJ/mol, ΔE = -93 ± 4 kJ/mol  (addition)
→ C=C(C)CCN(C(C)=O)C(F)F: barrier 282 ± 4 kJ/mol, ΔE = -62 ± 4 kJ/mol  (addition)

Reactions of CC(=O)OCC(N)=O.CO
→ COC(N)(O)COC(C)=O: barrier 157 ± 3 kJ/mol, ΔE = -4 ± 3 kJ/mol  (addition)
→ COC(C)(O)OCC(N)=O: barrier 162 ± 3 kJ/mol, ΔE = -2 ± 3 kJ/mol  (addition)
→ C.COC(=O)OCC(N)=O: barrier 354 ± 3 kJ/mol, ΔE = -34 ± 3 kJ/mol

Reactions of CC(=O)NBr.CNC
→ CN=C=O.C[NH2+]C.[Br-]: barrier 126 ± 2 kJ/mol, ΔE = -118 ± 3 kJ/mol  (loss of bromide)
→ CNCC(C)(O)NBr: barrier 329 ± 2 kJ/mol, ΔE = -41 ± 2 kJ/mol  (addition)

Reactions of Cl[C@@]1(Br)OCCC[C@]12NO2
→ Cl[C@]12OCCC[C@@]1(NBr)O2: barrier 142 ± 3 kJ/mol, ΔE = -57 ± 3 kJ/mol
→ [O-]/[NH+]=C1/CCCOC1(Cl)Br: barrier 229 ± 9 kJ/mol, ΔE = +5 ± 3 kJ/mol  (ring opening)
→ O=C(Br)C1(CCCCl)NO1: barrier 284 ± 3 kJ/mol, ΔE = -20 ± 3 kJ/mol
→ ONC1=CCCOC1(Cl)Br: barrier 292 ± 3 kJ/mol, ΔE = -21 ± 3 kJ/mol
→ C=CC[C@@]1([C@](O)(Cl)Br)NO1: barrier 305 ± 3 kJ/mol, ΔE = +53 ± 3 kJ/mol